Computed activation energies (electronic energies, gas phase; relative to separate molecules; ±0.5 kcal/mol)

FC[CH:2]1C[NH:1]1.[SH2:3] → FC[CH:2](C[NH2:1])[SH:3] (two become one): broken N1–C2, S3–H4; formed N1–H4, C2–S3; barrier 47 kcal/mol

FC[CH:2]1N[CH2:1]1.[SH2:3] → FC[CH2:2]N[CH2:1][SH:3] (two become one): broken C1–C2, S3–H4; formed C1–S3, C2–H4; barrier 74 kcal/mol

* * *

C1C([CH:2]=[O:3])[NH:1]1.[SH2:4] → C1[C@@H]([C@@H:2]([OH:3])[SH:4])[NH:1]1 (two become one): broken N1–H5, S4–H6; formed N1–H6, C2–S4, O3–H5; barrier 29 kcal/mol